Computed activation energies (electronic energies, gas phase; relative to separate molecules; closed-shell steps only)

reaction, barrier (kJ/mol)
C=NC1=CB1.FC1=C2OC12 -> C=[N+]=C1[BH-]2C1C21OC=C1F | -9 ± 3
C=NC1=CB1.FC1=C2OC12 -> FC1=COC12CN2C1=CB1 | 0 ± 3
C=NC1=CB1.FC1=C2OC12 -> C=N[C@@]12B[C@@H]1[C@]21OC=C1F | 18 ± 3
C=C1OCSC2=CC1C2 -> C=C1C=CC(=C)SCO1 | 88 ± 3
C=C1OCSC2=CC1C2 -> C=C1OC[C@@H]2C(=S)C[C@H]12 | 148 ± 3
CC(=O)C1(CO)CCO1 -> C[C@@]1(O)OC[C@]12CCO2 | 217 ± 2
CC(=O)C1(CO)CCO1 -> C=C(CO)C(C)=O.C=O | 254 ± 9
CC(=O)C1(CO)CCO1 -> C=C.CC(=O)C(=O)CO | 273 ± 2
CC(=O)C1(CO)CCO1 -> C=C(O)C1(CO)CCO1 | 305 ± 2
CC(=O)C1(CO)CCO1 -> CC(=O)C1(O)CCCO1 | 385 ± 2
C/N=C(\CBr)C(C)=S -> C=C1SC1(CBr)NC | 166 ± 2
C/N=C(\CBr)C(C)=S -> Br.C=NC(=C)C(C)=S | 206 ± 2
C/N=C(\CBr)C(C)=S -> C=C(S)/C(CBr)=N/C | 258 ± 3
C/N=C(\CBr)C(C)=S -> C=N/C(CBr)=C(\C)S | 269 ± 2
[SiH3]C1C=CCCC1 -> C1CC[C@H]2[SiH2][C@H]2C1 | 243 ± 2
[SiH3]C1C=CCCC1 -> C1=CCCC=C1.[SiH4] | 247 ± 2
[SiH3]C1C=CCCC1 -> C=C.C=C/C=C\[SiH3] | 284 ± 2
[SiH3]C1C=CCCC1 -> C=CCC([SiH3])C=C | 377 ± 2
[SiH3]C1C=CCCC1 -> C=CCC/C=C\[SiH3] | 385 ± 2
[SiH3]C1C=CCCC1 -> C=C/C=C(/[SiH3])CC | 395 ± 9
[SiH3]C1C=CCCC1 -> CC/C=C\C=C\[SiH3] | 397 ± 9
NO[C@@H]1CO[C@H](CO)O1 -> NO.OCC1O[C]CO1 | 274 ± 3
NO[C@@H]1CO[C@H](CO)O1 -> [O-][NH2+][C@@H]1CO[C@H](CO)O1 | 451 ± 3